Calculated reactions and barriers (gas phase, no zero-point energy; products apart)

reactant: C[CH2:1][O:2][C:3]1(C)CCOC1=[S:4]
product: C[C:3]1=C([SH:4])OCC1.C[CH:1]=[O:2]
bonds: broken C1–H5, O2–C3; formed S4–H5
reaction energy: 78 ± 3 kJ/mol
barrier: 210 ± 3 kJ/mol

reactant: CCOC1(C)C(=[S:4])[O:3][CH2:2][CH2:1]1
product: CCOC(C)(C(=[O:3])[SH:4])[CH:1]=[CH2:2]
bonds: broken C1–H5, C2–O3; formed S4–H5
reaction energy: 36 ± 3 kJ/mol
barrier: 280 ± 9 kJ/mol

reactant: CC[O:1][C:2]1(C)C(=S)OC[CH2:3]1
product: CC[OH:1].C[C:2]1=[CH:3]COC1=S
bonds: broken O1–C2, C3–H4; formed O1–H4
reaction energy: 43 ± 3 kJ/mol
barrier: 280 ± 3 kJ/mol

reactant: CC1([O:3][CH2:2][CH3:1])CCOC1=S
product: CC1([OH:3])CCOC1=S.[CH2:1]=[CH2:2]
bonds: broken C1–H4, C2–O3; formed O3–H4
reaction energy: 68 ± 3 kJ/mol
barrier: 287 ± 3 kJ/mol

reactant: CCOC1(C)C[CH2:1][O:2][C:3]1=S
product: CCOC(C)(C[CH:1]=[O:2])[CH:3]=S
bonds: broken C1–H4, O2–C3; formed C3–H4
reaction energy: 75 ± 3 kJ/mol
barrier: 349 ± 3 kJ/mol

reactant: CCOC1(C)C(=S)[O:3][CH2:2][CH2:1]1
product: CCOC(C)(C(=S)[OH:3])[CH:1]=[CH2:2]
bonds: broken C1–H4, C2–O3; formed O3–H4
reaction energy: 50 ± 3 kJ/mol
barrier: 357 ± 3 kJ/mol